Calculated reactions, lowest barriers found (gas phase, electronic energies; relative to separate molecules; ±4 kJ/mol)

reaction, reaction energy, barrier (kJ/mol)
NN.O=C(O)Cc1ccc(Cl)cc1 -> NNC(O)(O)Cc1ccc(Cl)cc1 | -25 | 128
NN.O=C(O)Cc1ccc(Cl)cc1 -> NN[C@@H]1C=C(Cl)C=C[C@H]1CC(=O)O | 57 | 271